Partners for C[Si](C)(C)CC(N)=O: lowest computed barriers found (gas phase, no zero-point energy; reactants and products apart; closed-shell steps only)

| partner | products | barrier (kcal/mol) | reaction energy (kcal/mol) |
|---|---|---|---|
| nitrone | CN(O)COC(=N)C[Si](C)(C)C | 7.1 ± 0.8 | -3.7 ± 0.8 |
| ammonia | C[Si](C)(C)CC(=N)O.N | 28.7 ± 0.6 | 11.5 ± 0.6 |
| cyclopentadiene | C[Si](C)(C)/C=C(/N)OC1C=CCC1 | 44.2 ± 0.9 | 11.4 ± 0.9 |
| 1,3-butadiene | C=CC(C)OC(=N)C[Si](C)(C)C | 45.7 ± 0.8 | -2.0 ± 0.8 |
| methanol | CC[Si](C)(C)CC(N)=O.O | 98.4 ± 2.1 | -11.7 ± 0.7 |